Computed reactions, easiest found (gas phase, no zero-point energy; relative to separate molecules; closed-shell steps only; ±0.8 kcal/mol)

Reactions of C#CNOC=O.CN1CCC1F
→ CN1C[C@H](/C=[C-]\[NH2+]OC=O)[C@@H]1F: reaction energy 15.4 kcal/mol, barrier 70.9 kcal/mol  (addition)